Loss of methylamine: 10 computed examples (gas phase, no zero-point energy; products apart; closed-shell steps only; ±0.7 kcal/mol)

reaction energy in kcal/mol
CNC(C)CN=N>>C=CCN=N.CN  21.5
CN[C@@](C)(O)[C@H](Cl)CF>>C=C(O)C(Cl)CF.CN  22.8
CNC(N)[B-]1(C(C)(C)N)S[SH+]1>>CC(C)(N)[B-]1(C=N)S[SH+]1.CN  14.4
CNC(C)(C)C(N)(F)F>>C=C(C)C(N)(F)F.CN  23.0
CC[C@@H](C)CN[C@@H](N)OC>>CCC(C)CNC=O.CN  -6.3
CCCC(CC)NC>>CC/C=C/CC.CN  17.5
C#CCC(O)(NC)ONC>>C#CCC(=O)ONC.CN  6.1
CNC[C@@H]1C[C@@](C)(F)C=C1C>>C=C1CC(C)(F)C=C1C.CN  14.1
C#CCC(O)(NC)ONC>>C#C/C=C(\O)ONC.CN  23.8
CN[C@@](C)(O)[C@H](Cl)CF>>CC(=O)C(Cl)CF.CN  11.1